Partners for COC(=O)/C=C/C(=O)OC: lowest calculated barriers found (gas phase, no zero-point energy; relative to separate molecules; machine-learned potential, ±0.8 kcal/mol)

barrier and reaction energy in kcal/mol
hydrogen bromide → COC(=O)/C=C/C(O)(Br)OC   17.7   6.2
phosphaethene → COC(=O)C1C=C(OC)OCP1   18.1   -9.6
hydrogen fluoride → COC(=O)/C=C/C(O)(F)OC   34.1   4.8
silane → COC(=O)C/C=C(/OC)O[SiH3]   35.9   -26.7
water → COC(=O)C(O)/C=C(\O)OC   37.0   11.0
methanethiol → COC(=O)/C=C/C(O)(OC)SC   37.8   3.7
hydrogen cyanide → COC(=O)C1C=C(OC)OC=N1   39.2   6.3